OCCC1CN1 with 10 partners: lowest calculated barriers found (electronic energies, gas phase; relative to separate molecules; closed-shell steps only; machine-learned potential)

barrier and reaction energy in kcal/mol
methylenetrimethylphosphorane → CP(C)(C)(C)OCCC1CN1   3 ± 1   -20 ± 1
borane → BCNCCCO   26 ± 1   -34 ± 1
nitrone → CN(O)COCCC1CN1   28 ± 1   -12 ± 1
dimethylborane → C[BH-](C)C/[NH+]=C\CCO   45 ± 1   -4 ± 1
hydrogen chloride → CNC(Cl)CCO   47 ± 1   -26 ± 1
1,3-butadiene → C=C[C@@H](C)[C@@H](O)C[C@@H]1CN1   51 ± 2   -24 ± 1
hydrogen cyanide → N=COCCC1CN1   56 ± 1   -13 ± 1
1-methoxybutadiene → COC/C=C\C[C@@H](O)C[C@H]1CN1   58 ± 2   -15 ± 1
dimethylamine → CN(C)CC(N)CCO   60 ± 1   -31 ± 1
N,N-dimethylvinylamine → CN(C)CCOCCC1CN1   68 ± 1   -7 ± 1